Computed reactions, easiest found (electronic energies, gas phase; reactants and products apart; closed-shell steps only; machine-learned potential, ±3 kJ/mol)

From COC(=O)OC.CP(C)C

| product | barrier (kJ/mol) | reaction energy (kJ/mol) |
|---|---|---|
| COC(O)(CP(C)C)OC | 327 | 31 |
| CCP(C)C.COC(=O)O | 367 | -39 |

---

From COC(=O)OCSC.CP(C)C

| product | barrier (kJ/mol) | reaction energy (kJ/mol) |
|---|---|---|
| COC(=O)CP(C)C.CSCO | 355 | 11 |
| COC1(OCSC)CO1.CPC | 410 | 228 |

---

From C=CO.CCCOC(=O)OC

| product | barrier (kJ/mol) | reaction energy (kJ/mol) |
|---|---|---|
| CCCOC(O)(CC=O)OC | 123 | -9 |
| C=COC(=O)OCCC.CO | 213 | 21 |
| CC=O.CCCOC(=O)OC | 245 | -39 |

---

From C=CO.COC(=O)COC(=O)OC

| product | barrier (kJ/mol) | reaction energy (kJ/mol) |
|---|---|---|
| COC(=O)OCC(O)(CC=O)OC | 96 | -32 |
| C=COC(=O)OC.COC(=O)OC | 361 | -8 |

---

From C=C(C)COC(=O)OC.C=CO

| product | barrier (kJ/mol) | reaction energy (kJ/mol) |
|---|---|---|
| COC(=O)OCC(C)(C)CC=O | 121 | -136 |
| C=COC(O)(OC)OCC(=C)C | 161 | 26 |
| COC(=O)OCC(C)(C)C[C]O | 327 | 86 |

---

From C=CO.COCCOC(=O)OC

| product | barrier (kJ/mol) | reaction energy (kJ/mol) |
|---|---|---|
| COCCOC(O)(CC=O)OC | 121 | -5 |
| C=C(O)C(O)(OC)OCCOC | 344 | 27 |

---

From C=CO.COC(=O)OCS(C)=O

| product | barrier (kJ/mol) | reaction energy (kJ/mol) |
|---|---|---|
| COC(O)(CC=O)OCS(C)=O | 127 | -27 |
| C=COC(=O)OC.CS(=O)CO | 224 | -8 |
| [CH2-][S+](COC(=O)OC)OC(C)O | 230 | 16 |
| [CH2-][S+](COC(=O)OC)OCCO | 298 | 68 |

---

From C=CO.COC(=O)OCS

| product | barrier (kJ/mol) | reaction energy (kJ/mol) |
|---|---|---|
| COC(O)(CC=O)OCS | 135 | -12 |
| COC(=O)OCSC(C)O | 164 | -92 |
| C=COC(=O)OCS.CO | 213 | 23 |
| C=COC(=O)OC.OCS | 222 | 14 |